Easiest reactions found, calculated (gas phase, no zero-point energy; products apart)

reaction, barrier, reaction energy (kcal/mol)
O=C(O)OCc1ccc(F)cc1 -> C=C1C=CC(F)=CC1OC(=O)O | 53.3 ± 0.8 | 29.7 ± 0.9
N#Cc1ccc(COC(=O)O)cc1 -> N#Cc1ccc(CO)cc1.O=C=O | 44.0 ± 0.9 | 0.3 ± 0.9
N#Cc1ccc(COC(=O)O)cc1 -> C=C1C=CC(C#N)=CC1OC(=O)O | 56.4 ± 0.9 | 30.9 ± 0.9
N#Cc1ccc(COC(=O)O)cc1 -> N#CC1=C[C@@H]2C3=C[C@H]1O[C@@]2(O)OC3 | 87.9 ± 0.9 | 74.6 ± 0.9
O=C(O)OCC(F)F -> O=C=O.OCC(F)F | 44.5 ± 0.6 | -2.4 ± 0.6
O=C(O)OCC(F)F -> C=C(F)F.O=C(O)O | 66.4 ± 0.6 | 16.9 ± 0.6
O=C(O)OCC(F)F -> F.O=C(O)O/C=C/F | 74.8 ± 0.6 | 24.5 ± 0.6
O=C(O)OCC(F)F -> O=C(O)OC(F)CF | 83.0 ± 0.6 | 3.1 ± 0.6
O=C(O)OCC(F)F -> O[C@@]1(F)OC[C@H](F)O1 | 90.0 ± 0.7 | 9.8 ± 0.6
O=C(O)OCC(F)F -> OC1(O)OCC1(F)F | 90.5 ± 0.6 | 28.5 ± 0.6
O=C(O)OC[N+](=O)[O-] -> C=O.O=C=O.O=NO | 32.7 ± 0.6 | 10.2 ± 0.6
O=C(O)OC[N+](=O)[O-] -> C=O.O=NOC(=O)O | 53.0 ± 0.6 | 19.7 ± 0.6
O=C(O)OC[N+](=O)[O-] -> [O-][N+]1=COC(O)(O)O1 | 57.6 ± 0.6 | 28.5 ± 0.6
O=C(O)OC[N+](=O)[O-] -> O=NOCOC(=O)O | 61.9 ± 0.6 | -2.6 ± 0.6
O=C(O)OC[N+](=O)[O-] -> O=C(O)O/C=[N+](\[O-])O | 66.0 ± 0.6 | 18.7 ± 0.6
N#CCCOC(=O)O -> N#CCCO.O=C=O | 44.7 ± 0.6 | -1.5 ± 0.6
N#CCCOC(=O)O -> C=CC#N.O=C(O)O | 46.0 ± 0.6 | 14.4 ± 0.6
N#CCCOC(=O)O -> C=C=NC(=O)O.C=O | 80.0 ± 0.6 | 53.5 ± 0.6
N#CCCOC(=O)O -> N#CCC1OC1(O)O | 88.3 ± 0.6 | 35.2 ± 0.6
N#CCCOC(=O)O -> O=C(O)OCC1C=N1 | 88.8 ± 2.1 | 43.8 ± 0.6
N#CCCOC(=O)O -> N=C=CCOC(=O)O | 92.9 ± 0.6 | 25.1 ± 0.6
N#CCCOC(=O)O -> C#N.C=COC(=O)O | 109.5 ± 0.6 | 29.7 ± 0.6
NC(=O)COC(=O)O -> NC(=O)CO.O=C=O | 36.2 ± 0.6 | -2.2 ± 0.6
NC(=O)COC(=O)O -> NC1(O)COC(=O)O1 | 36.9 ± 0.6 | 11.9 ± 0.6
NC(=O)COC(=O)O -> N=C(O)COC(=O)O | 47.4 ± 0.6 | 12.1 ± 0.6
NC(=O)COC(=O)O -> O=C1COC(O)(O)N1 | 56.9 ± 0.6 | 11.3 ± 0.6
NC(=O)COC(=O)O -> NC1(O)OCC(=O)O1 | 58.8 ± 0.6 | 14.5 ± 0.6
NC(=O)COC(=O)O -> NC1=COC(O)(O)O1 | 60.5 ± 0.6 | 39.5 ± 0.6
NC(=O)COC(=O)O -> N=C1COC(O)(O)O1 | 61.0 ± 0.6 | 25.1 ± 0.6
NC(=O)COC(=O)O -> COC(=O)O.N=C=O | 94.1 ± 0.6 | 16.1 ± 0.6